Computed reactions and their energies (gas phase, electronic energies; products apart; closed-shell steps only; from a machine-learned potential, ±0.4 kcal/mol)

reactant: C=CCOC(=O)CCOC
product: C=CCOC(=O)C=C.CO
reaction energy: 16.1 kcal/mol

reactant: C=CCOC(=O)CCOC
product: C=C=C.COCCC(=O)O
reaction energy: 24.5 kcal/mol

reactant: C=CCOC(=O)CCOC
product: C=CCO/C(O)=C/COC
reaction energy: 24.3 kcal/mol

reactant: C=CCOC(=O)CCOC
product: C=CCO.COCC=C=O
reaction energy: 40.3 kcal/mol

reactant: C=CCOC(=O)CCOC
product: COCCC1(O)C=CCO1
reaction energy: 6.4 kcal/mol

reactant: C=CCOC(=O)CCOC
product: C.C=CCOC(=O)CC=O
reaction energy: 0.7 kcal/mol

reactant: NC(OPO)C(N)(N)C=S
product: NC(O)C(N)(N)C=S.O=P
reaction energy: 39.8 kcal/mol

reactant: NC(OPO)C(N)(N)C=S
product: N[C@@H](O)[C@@](N)(C=S)[NH2+]P[O-]
reaction energy: 15.9 kcal/mol

reactant: NC(OPO)C(N)(N)C=S
product: N[C@@H](OPO)[C@]1(N)N[C@H]1S
reaction energy: 12.8 kcal/mol

reactant: CC1CCPC1
product: C.C1CP2CC12
reaction energy: 31.7 kcal/mol

reactant: CC1CCPC1
product: C=CCCPC
reaction energy: 19.8 kcal/mol